Calculated barriers for different R in [R]C=O with methanethiol (addition) (electronic energies, gas phase; relative to separate molecules; lowest routes found)

R = hydroxy: CS.O=CO → CSC(O)O

barrier, reaction energy (kcal/mol)
- 4-chlorophenyl  33.6 ± 0.8  -12.2 ± 0.8
- amino  33.3 ± 0.3  0.9 ± 0.3
- dimethylamino  29.7 ± 0.5  4.2 ± 0.5
- H  33.2 ± 0.3  -19.5 ± 0.3
- cyclobutyl  34.0 ± 0.6  -15.5 ± 0.6
- formyl  32.7 ± 0.4  -21.7 ± 0.4
- trimethylsilyl  33.1 ± 0.6  -20.6 ± 0.6
- methyl  35.1 ± 0.3  -14.7 ± 0.4
- dihydroxyboryl  31.2 ± 0.5  -18.4 ± 0.5
- 2-oxopropyl  33.0 ± 0.6  -17.8 ± 0.6
- oxiranyl  34.2 ± 0.5  -15.4 ± 0.5
- methoxy  39.8 ± 0.4  1.6 ± 0.4
- hydroxy  40.3 ± 0.3  2.1 ± 0.3
- mercapto  38.0 ± 0.4  -7.8 ± 0.4
- nitro  29.5 ± 0.5  -19.3 ± 0.5
- 2-thienyl  33.5 ± 0.7  -10.5 ± 0.6
- trifluoromethoxy  39.9 ± 0.7  -5.9 ± 0.7
- 4-pyridyl  34.1 ± 0.7  -14.2 ± 0.7
- aminomethyl  34.9 ± 0.4  -15.0 ± 0.4